Addition: 25 computed examples (gas phase, electronic energies; relative to separate molecules; closed-shell steps only; from a machine-learned potential)

barrier, reaction energy in kcal/mol
- CS/C=C1\CS1.OC(O)(O)CS → CS[C@H](OC(O)(O)CS)[C@@H]1CS1: 45.2 ± 0.8, -22.8 ± 0.8
- BNC(=C)C.OCN=C=S → BNC(C)CC(=S)/N=C\O: 36.2 ± 0.7, -21.5 ± 0.7
- C/C=C1/CCS1.CS[C@H]1C[C@H]1S → CS[C@H]1C[C@H]1S[C@@H](C)[C@H]1CCS1: 49.1 ± 0.9, -19.0 ± 0.8
- CS/C=C(/N)O.FC1=NCNC1 → CSCC(N)(O)N1CNC=C1F: 40.7 ± 0.8, -0.2 ± 0.9
- C[C@H]1C(=S)[C@@H]1Br.FC1=CN=[PH]=C1F → CC1=C(S[C@]2(F)C=NP[C@H]2F)[C@@H]1Br: 38.2 ± 0.9, -14.2 ± 0.9
- C/C=C1/CCS1.CS[C@H]1C[C@H]1S → CS[C@H]1C[C@H]1S[C@H](C)[C@@H]1CCS1: 47.1 ± 0.9, -21.2 ± 0.9
- C=CC(=C)ON.P/C=C/CC=S → C=C(CCC(C=P)CC=S)ON: 29.9 ± 0.8, -23.3 ± 0.8
- N=C1OC1=N.O=C1CCC1 → N=C1O/C1=N/C1(O)CCC1: 43.4 ± 0.7, -9.6 ± 0.7
- C=CC1CSP1.NC(O)SNO → C[C@H](ONS[C@@H](N)O)[C@@H]1CSP1: 44.4 ± 0.8, -22.5 ± 0.8
- CB(CBr)NS.CCN=C=S → CC/N=C(/S)SNB(C)CBr: 40.7 ± 0.8, -5.6 ± 0.8
- CCC(C)=N.O=C1CN=C1Br → C/C=C(\C)NN1CC(=O)C1Br: 45.3 ± 0.8, 5.7 ± 0.8
- C#CC(=O)NS.S[C@H](Br)[C@H]1CO1 → C=C(S[C@H](Br)[C@H]1CO1)C(=O)NS: 47.4 ± 2.2, -41.9 ± 0.8
- CCC(C)=N.O=C1CN=C1Br → C=C(CC)NC1(O)CN=C1Br: 20.0 ± 0.8, -8.6 ± 0.8
- ClC#CC1NN1.FC1=CBNO1 → FC1(C(Cl)=C=C2NN2)CBNO1: 46.3 ± 0.9, -14.7 ± 0.8
- CC(Br)C1=CC1.NN1C/C1=C\P → C[C@H](Br)C1([C@@]2(C=P)CN2N)CC1: 12.9 ± 0.8, -60.1 ± 0.8
- C#CCOCC.C=C(Cl)/C=C/O → C=C(Cl)C(C=C=COCC)CO: 41.1 ± 0.8, -20.7 ± 0.8
- N#CCCCl.O=C(Br)CP → N=C(CCCl)PCC(=O)Br: 50.6 ± 0.7, -6.0 ± 0.7
- C/C=C1\CC1=N.C=COCCCl → C=C[C@]1([C@@H](C)OCCCl)CC1=N: 32.2 ± 0.9, -32.1 ± 0.8
- CC1=C(Cl)PN1.O=CC1(F)CC1 → CC1=C(Cl)PN1C(O)C1(F)CC1: 27.5 ± 0.8, -10.6 ± 0.8
- CN1CC=CS1.N=C=C(S)C=O → N=C(CN1CC=CS1)/C(S)=C\O: 37.5 ± 0.8, -34.8 ± 0.8
- C=NC1=CC1F.NC1CN=C1Cl → C=N[C@H]1[C@H](F)[C@@H]1N1CC(N)=C1Cl: 34.8 ± 0.8, -25.7 ± 0.8
- C=NC1=CC1F.NC1CN=C1Cl → C=N[C@H]1[C@H](F)[C@@H]1N[C@@H]1CN=C1Cl: 35.7 ± 0.8, -33.7 ± 0.9
- C=NC(C)C=S.COC1=CCS1 → CO[C@]1(CN[C@@H](C)C=S)C=CS1: 37.9 ± 0.9, -17.5 ± 0.8
- C=C1CCC1=S.CC1CPC1=S → CC1CP(CC2=C(S)CC2)C1=S: 20.6 ± 0.8, -25.8 ± 0.8
- CC1=NCOC1.SCOC1=CC1 → C=C1COCN1C1(OCS)CC1: 30.0 ± 0.9, -36.8 ± 0.8